Loss of formaldehyde: 13 computed examples (gas phase, no zero-point energy; relative to separate molecules; products apart, ions in contact; closed-shell steps only)

(barrier, reaction energy; kJ/mol)
C/C(=C/C(C)CO)CBr>>C=O.CC/C=C(/C)CBr  394 ± 3  88 ± 3
OCC1C=CC=C1>>C1=CCC=C1.C=O  183 ± 1  78 ± 1
COCCN=C=[S+]COC>>C=O.COCCN(C)C#[S+]  270 ± 3  3 ± 3
C=C(C)C1C[O+]1COC>>C=C(C)C1C[O+]1C.C=O  261 ± 2  37 ± 2
CC(=S)CN(CO)CF>>C=O.CC(=S)CNCF  194 ± 3  79 ± 3
OCC1CSC=N1>>C1=NCSC1.C=O  251 ± 2  109 ± 2
C=C(C#N)/C=C(/N)CO>>C=C(C#N)/C=C/N.C=O  394 ± 3  79 ± 3
C=C(Cl)/C=C/C(C)(C)OC>>C=C(Cl)CC=C(C)C.C=O  205 ± 3  55 ± 3
O=CN1CCC1P>>C=O.PC1=NCC1  357 ± 2  161 ± 2
COn1ccnn1>>C1=NN=NC1.C=O  241 ± 2  -7 ± 2
C/C=C(C)/C(S)=C(\F)COC>>C=C(F)C(S)/C(C)=C/C.C=O  220 ± 3  42 ± 3
C=[O+][O-].[N-]=[N+]=NC(=O)CCF>>C=O.N#N.O=NC(=O)CCF  66 ± 3  -359 ± 9
C/C(=C/C(C)CO)CBr>>C/C=C/C(C)CBr.C=O  198 ± 3  91 ± 3